Computed reactant, transition state and product (gas phase, electronic energies; ±4 kJ/mol)

COS(=O)(=O)OCC1CC1.[N-]=[N+]=[N-] → CN=[N+]=[N-].O=S(=O)([O-])OCC1CC1 (substitution at carbon)

Reactant (Å):
C 0.951 0.565 1.522
O -0.440 0.760 1.197
S -1.485 -0.213 1.884
O -0.863 -1.487 2.020
O -2.035 0.423 3.029
O -2.560 -0.200 0.788
C -2.135 -0.630 -0.567
C 1.775 1.333 0.541
C 3.122 0.741 0.199
C 2.014 0.745 -0.820
H 1.190 -0.496 1.452
H 1.134 0.912 2.544
H -2.945 -1.248 -0.944
H -2.002 0.262 -1.175
H -1.196 -1.170 -0.511
H 1.707 2.409 0.618
H 3.358 -0.208 0.661
H 3.973 1.393 0.061
H 1.512 -0.172 -1.096
H 2.121 1.450 -1.630
N -1.074 -1.380 -3.210
N -2.244 -1.554 -3.355
N -3.411 -1.720 -3.470

Transition state (Å), 46 kJ/mol above it:
C 1.462 0.661 1.098
O 0.317 0.710 0.238
S -0.877 -0.253 0.711
O -0.436 -1.602 0.513
O -1.198 0.126 2.053
O -1.911 0.168 -0.273
C -2.898 -1.065 -1.106
C 2.473 1.629 0.580
C 3.921 1.356 0.877
C 3.391 1.197 -0.523
H 1.870 -0.353 1.096
H 1.150 0.913 2.112
H -3.666 -1.116 -0.356
H -3.060 -0.441 -1.962
H -2.161 -1.841 -1.155
H 2.160 2.664 0.578
H 4.152 0.458 1.432
H 4.563 2.198 1.088
H 3.258 0.193 -0.899
H 3.681 1.929 -1.259
N -4.170 -2.463 -2.201
N -5.251 -2.342 -1.703
N -6.300 -2.212 -1.203

Product (Å), at -118 kJ/mol:
C 1.497 0.953 1.038
O 0.345 1.167 0.240
S -0.917 0.203 0.636
O -0.436 -1.143 0.396
O -1.178 0.489 2.028
O -1.924 0.654 -0.289
C -3.290 -1.872 -1.028
C 2.587 1.848 0.537
C 4.010 1.421 0.752
C 3.407 1.392 -0.629
H 1.808 -0.095 0.962
H 1.260 1.163 2.084
H -3.660 -1.597 -0.042
H -3.411 -1.027 -1.701
H -2.239 -2.114 -0.944
H 2.378 2.907 0.600
H 4.175 0.476 1.249
H 4.744 2.182 0.969
H 3.153 0.431 -1.049
H 3.739 2.132 -1.342
N -4.001 -3.069 -1.542
N -5.220 -2.979 -1.563
N -6.359 -3.010 -1.625

Bond lengths, start to saddle to product (Å; atoms in order): O6–C7 1.46, 1.78, 2.96; C7–N21 3.45, 2.18, 1.48